Computed reactions and their energies (electronic energies, gas phase; products apart; closed-shell steps only; from a machine-learned potential, ±0.6 kcal/mol)

reactant: C/C=C(/C)N1C=CO1
product: C/C=C(C)\N=C\C=O
reaction energy: -62.0 kcal/mol

reactant: C/C=C(/C)N1C=CO1
product: C/C=C(C)\N=C/C=O
reaction energy: -56.5 kcal/mol

reactant: C/C=C(/C)N1C=CO1
product: C=C[C@@]1(C)[C@H]2CON21
reaction energy: 6.4 kcal/mol

reactant: C/C=C(/C)N1C=CO1
product: C1=NOC1.C=C=CC
reaction energy: 24.8 kcal/mol

reactant: C=C(F)N1[SiH2]/C1=C\CC
product: CCC1CC(F)=NC1=[SiH2]
reaction energy: -9.4 kcal/mol

reactant: C=C(F)N1[SiH2]/C1=C\CC
product: CC/C=C1\[SiH-]\[N+]1=C(/C)F
reaction energy: 5.1 kcal/mol

reactant: N[C@@H](O)[C@@H]1NO1
product: NC=O.NC=O
reaction energy: -65.1 kcal/mol

reactant: C[C@@]12CC[C@@H](C1)O[SiH2]C2
product: CC1(C[SiH2]O)CC=CC1
reaction energy: 7.0 kcal/mol

reactant: C[C@@]12CC[C@@H](C1)O[SiH2]C2
product: CC1(C[SiH2]O)C=CCC1
reaction energy: 7.4 kcal/mol

reactant: C[C@@]12CC[C@@H](C1)O[SiH2]C2
product: CC1(C[SiH]=O)CCCC1
reaction energy: 19.0 kcal/mol

reactant: C[C@@]12CC[C@@H](C1)O[SiH2]C2
product: C=C1CCC(O[SiH2]C)C1
reaction energy: 16.0 kcal/mol

reactant: C[C@@]12CC[C@@H](C1)O[SiH2]C2
product: C=C1C[SiH2]OC(CC)C1
reaction energy: 12.0 kcal/mol

reactant: C[C@@]12CC[C@@H](C1)O[SiH2]C2
product: C[C@@H]1C[C@@H]2CC[C@H]1[SiH2]O2
reaction energy: 4.8 kcal/mol